Computed reactions, easiest found (electronic energies, gas phase; reactants and products apart; closed-shell steps only; machine-learned potential, ±0.7 kcal/mol)

reaction, reaction energy, barrier (kcal/mol)
CC1CCON(C)C1=O >> C=NC(=O)C(C)CCO  -17  63
CC1CCON(C)C1=O >> C/N=C(\O)C(C)CC=O  -21  64
CON1CCCC(C)=C1S >> C=O.CC1CCCN=C1S  -25  29
CON1CCCC(C)=C1S >> CO[NH+]1CCCC(C)=C1[S-]  16  31
CON1CCCC(C)=C1S >> CC12CCCN=C1S2.CO  0  32
CON1CCCC(C)=C1S >> CON1CCCC(C)C1=S  -11  48
C#CN(C)SC.C/C(O)=C(/C)F >> C=C(N(C)SC)C(C)(F)C(C)=O  -52  21
C#CN(C)SC.C/C(O)=C(/C)F >> C=C(O)C(C)(F)/C=C/N(C)SC  -47  31
C#CN(C)SC.C/C(O)=C(/C)F >> CS[N+]1(C)[C-]=CC(C)(O)C1(C)F  -2  33